Calculated reactions (electronic energies, gas phase; relative to separate molecules; machine-learned potential)

reaction, barrier (kcal/mol)
C=C=C(Cl)C#N.C=c1onc(C)c1=C>>Cc1noc2c1CC/C(=C(\Cl)C#N)C2,13 ± 1
O=C1CPC1.ONC(S)PCl>>ONC(S)P(Cl)C1(O)CPC1,35 ± 1
O=C1CPC1.ONC(S)PCl>>C=PCC=O.ONC(S)PCl,60 ± 2
CC1(CN)O[NH+]1[BH2-][Si]1(C)CO1>>BN[C@@](C)(CN)O[Si@@]1(C)CO1,11 ± 1
CC1(CN)O[NH+]1[BH2-][Si]1(C)CO1>>BN[Si]1(C)CO1.CC(=O)CN,15 ± 1
CSC1(NCN)NCCO1>>CS.NCNC1=NCCO1,21 ± 1
CSC1(NCN)NCCO1>>CS/C(=N/CCO)NCN,51 ± 1
CSC1(NCN)NCCO1>>C=NC1(SC)NCCO1.N,52 ± 1
CSC1(NCN)NCCO1>>CS/C(=N\CCO)NCN,54 ± 1